Calculated start, saddle point and product (electronic energies, gas phase; ±0.9 kcal/mol)

C=CSC(C=C)c1ccc(Cl)cc1 → C/C=C/c1ccc(Cl)cc1.C=C=S

Reactant (Å):
C 0.53 2.86 -0.33
C -0.13 1.79 0.11
C 0.09 0.41 -0.42
S -1.41 -0.21 -1.28
C -1.56 0.97 -2.56
C -2.06 0.67 -3.76
C 0.42 -0.58 0.66
C 1.63 -1.27 0.63
C 1.96 -2.18 1.63
C 1.06 -2.40 2.66
Cl 1.46 -3.53 3.91
C -0.16 -1.74 2.71
C -0.47 -0.83 1.70
H 0.35 3.85 0.08
H 1.28 2.78 -1.11
H -0.88 1.89 0.89
H 0.90 0.43 -1.16
H -1.27 1.98 -2.31
H -2.21 1.44 -4.50
H -2.34 -0.34 -4.02
H 2.33 -1.09 -0.18
H 2.90 -2.71 1.60
H -0.84 -1.93 3.52
H -1.42 -0.31 1.73

Transition state (Å), 41.6 kcal/mol above it:
C -0.24 2.53 -1.18
C -0.08 1.68 -0.07
C 0.60 0.49 -0.21
S -1.14 -0.61 -1.62
C -1.58 0.68 -2.52
C -2.26 1.12 -3.58
C 0.75 -0.52 0.85
C 1.88 -1.34 0.85
C 2.07 -2.29 1.84
C 1.12 -2.43 2.83
Cl 1.34 -3.62 4.07
C -0.03 -1.64 2.85
C -0.20 -0.69 1.85
H -0.79 3.45 -1.06
H 0.57 2.57 -1.90
H -0.72 1.83 0.80
H 1.30 0.41 -1.03
H -1.05 1.74 -1.90
H -2.28 2.17 -3.83
H -2.82 0.44 -4.20
H 2.62 -1.23 0.06
H 2.95 -2.92 1.84
H -0.77 -1.78 3.62
H -1.11 -0.10 1.84

Product (Å), at 14.7 kcal/mol:
C -0.28 2.57 -1.26
C -0.17 1.60 -0.13
C 0.80 0.69 -0.03
S -1.58 -0.98 -1.90
C -2.22 -0.16 -3.05
C -2.76 0.55 -4.02
C 0.94 -0.33 1.02
C 2.07 -1.15 1.02
C 2.26 -2.12 1.99
C 1.30 -2.29 2.98
Cl 1.53 -3.49 4.20
C 0.16 -1.50 3.00
C -0.02 -0.53 2.02
H -0.30 3.60 -0.90
H 0.54 2.46 -1.96
H -0.96 1.64 0.62
H 1.57 0.67 -0.79
H -1.22 2.41 -1.81
H -2.55 1.61 -4.10
H -3.42 0.08 -4.73
H 2.82 -1.01 0.25
H 3.14 -2.75 1.98
H -0.58 -1.65 3.77
H -0.92 0.07 2.04

Changing bonds at start, saddle and product (Å; atoms numbered as listed): C3-S4 1.84, 2.50, 3.46; C5-H18 1.08, 1.33, 3.03; C1-H18 2.81, 1.34, 1.09


O=P(O)(O)[C@@H]1CCC[C@@H](Br)C1 → O=P([O-])([OH2+])C1CCCC(Br)C1 ([1,3] hydrogen shift)

Reactant (Å):
C -0.86 1.07 -0.60
C 0.63 0.76 -0.44
C 1.00 -0.62 -1.01
C 0.07 -1.71 -0.51
C -1.38 -1.39 -0.79
C -1.76 -0.07 -0.13
P 1.31 1.02 1.20
O 2.75 0.84 1.34
O 0.82 2.48 1.59
O 0.44 0.06 2.14
Br 0.56 -3.40 -1.37
H -1.11 2.00 -0.09
H -1.04 1.23 -1.67
H 1.20 1.50 -1.01
H 2.04 -0.87 -0.78
H 0.91 -0.57 -2.10
H 0.22 -1.90 0.55
H -1.52 -1.32 -1.88
H -2.02 -2.20 -0.44
H -2.80 0.17 -0.37
H -1.70 -0.17 0.95
H 1.58 3.04 1.80
H 0.91 -0.14 2.95

Transition state (Å), 43.5 kcal/mol above it:
C -0.90 0.96 -0.51
C 0.62 0.73 -0.44
C 1.03 -0.57 -1.15
C 0.21 -1.75 -0.64
C -1.28 -1.52 -0.82
C -1.70 -0.26 -0.07
P 1.31 0.77 1.22
O 2.77 0.73 1.25
O 0.73 2.36 1.85
O 0.41 0.19 2.29
Br 0.76 -3.36 -1.59
H -1.18 1.84 0.06
H -1.13 1.18 -1.56
H 1.14 1.55 -0.94
H 2.09 -0.76 -1.02
H 0.83 -0.46 -2.22
H 0.44 -1.96 0.41
H -1.49 -1.41 -1.89
H -1.83 -2.38 -0.46
H -2.76 -0.07 -0.24
H -1.57 -0.41 1.00
H 1.46 2.86 2.25
H 0.30 1.52 2.53

Product (Å), at 30.7 kcal/mol:
C -0.99 0.83 -0.40
C 0.53 0.68 -0.34
C 1.01 -0.55 -1.14
C 0.26 -1.80 -0.71
C -1.24 -1.63 -0.87
C -1.72 -0.45 -0.04
P 1.21 0.63 1.33
O 2.67 0.70 1.35
O 0.88 2.67 1.69
O 0.30 0.15 2.37
Br 0.89 -3.31 -1.78
H -1.31 1.65 0.24
H -1.25 1.11 -1.43
H 1.01 1.56 -0.78
H 2.09 -0.68 -1.03
H 0.81 -0.37 -2.20
H 0.51 -2.07 0.31
H -1.46 -1.46 -1.93
H -1.75 -2.55 -0.58
H -2.79 -0.31 -0.19
H -1.57 -0.67 1.02
H 1.77 2.99 1.89
H 0.39 2.65 2.53

Changing bonds at start, saddle and product (Å; atoms numbered as listed): O10-H23 0.96, 1.36, 2.51; O9-H23 2.96, 1.16, 0.97


CS(=O)(=O)[C@H]1CCC[C@@H](N=[N+]=[N-])C1 → CS(=O)(=O)C1C=CCCC1.[N-]=[N+]=N

Reactant (Å):
C 0.58 -1.69 1.34
C 1.55 -1.22 0.26
C 0.82 -0.45 -0.83
C 0.06 0.73 -0.22
C -0.92 0.27 0.86
C -0.17 -0.51 1.93
N 2.33 -2.34 -0.30
N 1.66 -3.20 -0.87
N 1.14 -4.06 -1.41
S -0.77 1.58 -1.57
C -1.47 3.02 -0.82
O -1.84 0.75 -2.02
O 0.24 2.02 -2.49
H -0.13 -2.40 0.90
H 1.14 -2.23 2.11
H 2.30 -0.58 0.71
H 1.52 -0.10 -1.58
H 0.10 -1.11 -1.33
H 0.77 1.45 0.18
H -1.68 -0.36 0.39
H -1.42 1.12 1.30
H 0.53 0.15 2.44
H -0.88 -0.86 2.69
H -2.24 2.73 -0.12
H -0.68 3.60 -0.35
H -1.90 3.58 -1.65

Transition state (Å), 50.6 kcal/mol above it:
C 0.88 -1.41 1.74
C 1.67 -1.11 0.49
C 1.18 -0.25 -0.52
C 0.05 0.71 -0.16
C -0.87 0.18 0.92
C -0.04 -0.25 2.12
N 1.67 -3.12 -0.31
N 1.02 -2.85 -1.25
N 0.39 -2.23 -2.05
S -0.84 1.17 -1.65
C -1.68 2.66 -1.19
O -1.83 0.18 -1.93
O 0.14 1.52 -2.64
H 0.27 -2.29 1.56
H 1.56 -1.66 2.54
H 2.73 -1.30 0.50
H 1.93 0.18 -1.17
H 0.63 -1.07 -1.43
H 0.51 1.65 0.17
H -1.43 -0.67 0.53
H -1.60 0.94 1.21
H 0.55 0.60 2.48
H -0.68 -0.55 2.95
H -2.37 2.46 -0.38
H -0.95 3.42 -0.91
H -2.22 2.97 -2.07

Product (Å), at 11.6 kcal/mol:
C 1.13 -1.24 1.83
C 1.80 -0.96 0.52
C 1.47 0.04 -0.30
C 0.32 0.97 0.01
C -0.58 0.44 1.11
C 0.26 -0.07 2.27
N 0.22 -3.65 -0.51
N 0.09 -3.07 -1.48
N 0.01 -2.57 -2.60
S -0.56 1.24 -1.53
C -1.81 2.41 -1.12
O -1.24 0.01 -1.89
O 0.34 1.84 -2.46
H 0.53 -2.14 1.73
H 1.89 -1.45 2.58
H 2.62 -1.61 0.23
H 2.01 0.21 -1.22
H -0.42 -1.64 -2.53
H 0.71 1.97 0.25
H -1.18 -0.38 0.70
H -1.27 1.22 1.45
H 0.90 0.75 2.63
H -0.38 -0.36 3.10
H -2.52 1.97 -0.42
H -1.35 3.31 -0.71
H -2.31 2.64 -2.06

Changing bonds at start, saddle and product (Å; atoms numbered as listed): C2-N7 1.48, 2.16, 3.28; C3-H18 1.09, 1.34, 3.37; N9-H18 3.12, 1.34, 1.02